Calculated relative energies of isomers, kJ/mol (electronic energies, gas phase; best shapes found; from a machine-learned potential, ±3 kJ/mol)

CNC(=O)CS(C)(=O)=O  0
CN/C(O)=C/S(C)(=O)=O  55
C/N=C(/O)CS(C)(=O)=O  66
CN/C(O)=C\S(C)(=O)=O  78
CNC(=O)C=S(C)(=O)O  173
C=S(C)(=O)OC(=O)NC  189
C=S(=O)(O)CC(=O)NC  197

CC(=O)NCN  0
C/C(O)=N/CN  50
CC(=N)OCN  52
C/C(O)=N\CN  60
C=C(O)NCN  104
CC1(O)NCN1  126